[3+2] cycloaddition, calculated (gas phase, no zero-point energy; relative to separate molecules; ±0.8 kcal/mol)

(reaction energy; kcal/mol)
- C#CC1=CCC1.O=[O+][O-] → C1=C(C2=COOO2)CC1: -63
- C#[N+][O-].C1=C(Oc2ccccc2)CC1 → C1=NO[C@@H]2CC[C@]12Oc1ccccc1: -48
- C#[N+][O-].NC(=O)C1=CCC1 → NC(=O)[C@@]12CC[C@@H]1C=NO2: -54
- CC(C)C1=CCC1.[N-]=[N+]=N → CC(C)[C@@]12CC[C@@H]1NN=N2: -31
- C#[N+][O-].CC(C)C1=CCC1 → CC(C)[C@@]12CC[C@@H]1C=NO2: -53
- C#[N+][O-].C1=C(c2ccncc2)CC1 → C1=NO[C@@H]2CC[C@]12c1ccncc1: -48